Computed activation energies (electronic energies, gas phase; from a machine-learned potential, ±2 kJ/mol)

reaction, barrier (kJ/mol)
NC1(OCS)OS1 >> NC(OCS)=S=O  70